Computed reactions and barriers (electronic energies, gas phase; products in contact; from a machine-learned potential, ±2 kJ/mol)

reactant: CC(C)(C)[S+:3](C)[CH2:1][SH:2]
product: CC(C)(C)[SH+:3]C.[CH2:1]=[S:2]
bonds: broken C1–S3, S2–H4; formed S3–H4
reaction energy: +97 kJ/mol
barrier: 178 kJ/mol

reactant: C[S+:3]([CH2:1][SH:2])[C:5](C)(C)[CH3:4]
product: C[S+:3]=[C:5](C)C.[CH2:1]=[S:2].[CH4:4]
bonds: broken C1–S3, S2–H6, C4–C5; formed H6–C4
reaction energy: +151 kJ/mol
barrier: 365 kJ/mol

reactant: C[S+:2]([CH2:1]S)[C:3](C)(C)[CH3:4]
product: C[S+:2]([C:3](C)(C)[CH2:1]S)[CH3:4]
bonds: broken C1–S2, C3–C4; formed C1–C3, S2–C4
reaction energy: -5 kJ/mol
barrier: 454 kJ/mol